Calculated relative energies of isomers, kcal/mol (gas phase, no zero-point energy; best shapes found)

isomer,energy
C[C@H](F)[C@@](O)(C#N)CN,0.0
CC(F)C(=O)/C=N/CN,13.8 ± 0.6
CC(F)C(O)=C=NCN,34.2 ± 0.6
C[C@H](F)[C@H](O)[C]/N=C\N,46.9 ± 0.7
CC(F)/C(O)=C1\[N-]C[NH2+]1,68.8 ± 0.6

isomer,energy
CCN(C(=N)[S-])/C(C)=C/C=[NH2+],0.0
CCN(C(N)=S)C(C)=C=CN,3.8 ± 0.8
CC[NH+](C(=N)[S-])C(C)=C=CN,27.2 ± 0.8

isomer,energy
C=C(O)C1CNCN1C,0.0
C=NCC(NC)C(=C)O,9.4 ± 0.6
C=NCNC/C=C(\C)O,13.3 ± 0.6
C=NCN(C)CC(=C)O,15.1 ± 0.6
C=NCN(C)/C=C(\C)O,17.6 ± 0.6

isomer,energy
CC1COCB(CS)C1,0.0
CCC1[S+]2C[B-]12COC,9.1 ± 0.6
C/C=C/B(CS)COC,13.5 ± 0.6
C=[S+][BH-](/C=C/C)COC,41.0 ± 0.6

isomer,energy
CC1=C(F)C(N)C=N1,0.0
C=NC(=C)/C(F)=C/N,12.3 ± 0.6
C=C[C@@]1(F)N=C[C@@H]1N,20.1 ± 0.6
C=C(F)C1=NCC1N,20.2 ± 0.6
C#C[C@@]1(F)NC[C@@H]1N,35.6 ± 0.6
C=C1C(F)N1CC=N,40.1 ± 0.6
C=C1N2C[C@H](N)[C@@]12F,46.1 ± 0.6

isomer,energy
C#CC/C(C)=N\NC,0.0
C#CCC(=C)NNC,9.6 ± 0.6
C=C(NNC)C1C=C1,30.4 ± 0.6

isomer,energy
C=C(O)C(=C)C=C(C)C,0.0
CC(=O)C1=C(C(C)C)C1,19.6 ± 0.4
C/C=C1\C\C1=C(/O)CC,24.9 ± 0.4
C=C(O)C1=C(C(C)C)C1,29.1 ± 0.4
C=C1O/C1=C(\C)C(C)C,30.7 ± 0.4
C/C(O)=C1/C[C@]12C[C@H]2C,31.6 ± 0.4

isomer,energy
C/C(CO)=N\SC=C=C=S,0.0
C/C(=C\O)NSC=C=C=S,7.9 ± 0.7
C/C(CO)=N/SC#CC=S,11.6 ± 0.7
C=C(CO)[N-]/[S+]=C\C=C=S,15.6 ± 0.7

isomer,energy
CC([O-])c1ccc(Cl)cc1,0.0
CC(O)c1[c-]cc(Cl)cc1,12.2 ± 0.7
C[C-](O)c1ccc(Cl)cc1,13.2 ± 0.7
[CH2-]C(O)c1ccc(Cl)cc1,25.5 ± 0.7

isomer,energy
CSC1(C)OCCO1,0.0
CSC(C)OCC=O,7.9 ± 0.6
COCCOC(C)=S,9.9 ± 0.6
CC1(C)OCCOS1,11.7 ± 0.6
C=C(OCCO)SC,17.8 ± 0.6